Isomers by computed energy, kcal/mol (gas phase, no zero-point energy; best shapes found; ±0.3 kcal/mol)

COC(=O)C(C)[O-] < CO/C=C(\[O-])OC < [CH2-][OH+]/C([O-])=C/OC
0.0, 17.6, 84.0